Substitution at carbon, calculated (electronic energies, gas phase; relative to the pair in contact; closed-shell steps only; machine-learned potential)

(barrier; kJ/mol)
- C[S-].O=S(=O)(Cl)CF → CSCF.O=S([O-])Cl: 36 ± 3
- CC(=O)CS(=O)(=O)Cl.[Br-] → C=S(=O)([O-])Cl.CC(=O)Br: 173 ± 3
- C[S-].O=S(=O)(Cl)Cc1ccc(C(F)(F)F)cc1 → C=S(=O)([O-])Cl.CSc1ccc(C(F)(F)F)cc1: 139 ± 5
- O=S(=O)(Cl)CCc1ccccc1.[Cl-] → ClCCc1ccccc1.O=S([O-])Cl: 90 ± 4
- N#Cc1ccc(CS(=O)(=O)Cl)cc1.[Cl-] → C=S(=O)([O-])Cl.N#Cc1ccc(Cl)cc1: 260 ± 4
- O=S(=O)(Cl)CBr.[Br-] → BrCBr.O=S([O-])Cl: 91 ± 2
- C=[O+]C.O=S(=O)(Cl)CCc1ccccc1 → C=O.C[O+]=S(=O)(Cl)CCc1ccccc1: 222 ± 4
- C=CCCS(=O)(=O)Cl.C[S-] → C=CCCSC.O=S([O-])Cl: 45 ± 3
- C=[O+]C.O=S(=O)(Cl)CS → C=O.C[O+]=S(=O)(Cl)CS: 226 ± 3
- CC(=O)CS(=O)(=O)Cl.[Br-] → CC(=O)CBr.O=S([O-])Cl: 71 ± 3
- Cc1ccc(CS(=O)(=O)Cl)cc1.[Br-] → Cc1ccc(CBr)cc1.O=S([O-])Cl: 76 ± 4
- O=S(=O)(Cl)CC(F)F.[Br-] → C=S(=O)([O-])Cl.FC(F)Br: 390 ± 3
- C=[O+]C.CC(=O)CS(=O)(=O)Cl → C/[O+]=C(/C)CS(=O)(=O)Cl.C=O: 109 ± 3
- CC(=O)[O-].O=S(=O)(Cl)Cc1cccs1 → C=S(=O)([O-])Cl.CC(=O)Oc1cccs1: 168 ± 4
- COC(=O)CS(=O)(=O)Cl.[Cl-] → COC(=O)CCl.O=S([O-])Cl: 61 ± 3
- CC(=O)OCS(=O)(=O)Cl.[Br-] → CC(=O)[O-].O=S(=O)(Cl)CBr: 263 ± 3
- CS(=O)(=O)CS(=O)(=O)Cl.[Br-] → CBr.O=S([O-])CS(=O)(=O)Cl: 167 ± 3
- C=[O+]C.O=S(=O)(Cl)CB(O)O → C=O.C[OH+]B(O)CS(=O)(=O)Cl: 58 ± 3
- O=S(=O)(Cl)CC(F)F.[Br-] → FC(F)CBr.O=S([O-])Cl: 96 ± 3
- CS(=O)(=O)CS(=O)(=O)Cl.[Br-] → CS(=O)(=O)CBr.O=S([O-])Cl: 125 ± 3
- CC#[O+].O=S(=O)(Cl)CCl → C[O+]=S(=O)(Cl)CCl.[C-]#[O+]: 280 ± 3
- C=[O+]C.CC#CCS(=O)(=O)Cl → C=O.CC#CCS(=O)(Cl)=[O+]C: 103 ± 3
- CC(C)CS(=O)(=O)Cl.[C-]#N → CC(C)CC#N.O=S([O-])Cl: 73 ± 3
- O=S(=O)(Cl)CC1CCC1.[N-]=[N+]=[N-] → C=S(=O)([O-])Cl.[N-]=[N+]=NC1CCC1: 346 ± 4
- O=S(=O)(Cl)Cc1cccs1.[Br-] → Brc1cccs1.C=S(=O)([O-])Cl: 316 ± 3